Calculated reactions (gas phase, electronic energies)

C=C1N=C(O)C(C)S1

| product | barrier (kcal/mol) |
|---|---|
| C=C1NC(=O)C(C)S1 | 40.2 ± 0.6 |
| C=C/C(O)=N\C(=C)S | 68.1 ± 2.1 |
| C=C/C(O)=N\C(C)=S | 68.2 ± 0.6 |
| C=C1[N-]C(O)C(C)=[S+]1 | 68.7 ± 0.6 |
| Cc1nc(O)c(C)s1 | 76.6 ± 0.6 |